Calculated reaction energies (gas phase, no zero-point energy; reactants and products apart; closed-shell steps only)

product, reaction energy (kcal/mol)

**O=C1C(F)=NC=C2CC1N2**
C=C1C=NC(F)=C([O-])C=[NH+]1	-13.6 ± 2.1  (ring opening)
N=C1C=[N+]=C(F)C([O-])=CC1	-4.3 ± 2.1  (ring opening)
O=C1C(F)=N[C@@H]2[C]N[C@H]1C2	-22.7 ± 0.7  ([1,2] shift of a group)
O=C1[C@@H](F)N=CC2=C[C@H]1N2	+4.7 ± 0.7  ([1,5] hydrogen shift)

---

**C/C=C(\Cl)CS.NCC1CN=N1**
CCC(Cl)(CS)N1CC(CN)=N1	-27.7 ± 0.8  (addition)

---

**COC1=CCOC=CN1C**
C=C[C@@]1(OC)[C@@H](C=O)N1C	+13.2 ± 0.7  ([3,3] sigmatropic shift)
C=O.CN1C=CCOC=C1	+16.4 ± 0.7  (loss of formaldehyde)
C=CN(C)/C(=C\C=O)OC	-4.0 ± 0.7

---

**COC(C)C#CC(=N)/C=C\S**
COC(C)C#C/C(N)=C/C=S	-9.1 ± 0.8  ([1,5] hydrogen shift)
C#CC(C)OC.N#C/C=C\S	+11.8 ± 0.8

---

**CP/C(Cl)=N\C1(O)CS1**
CP/C(Cl)=N\C(=O)CS	-16.7 ± 0.6
C/P=C(Cl)/N=C1/CS1.O	+19.4 ± 0.6  (loss of water)
CPC1(Cl)CSC(O)=N1	-29.8 ± 0.6  ([1,3] shift of a group)

---

**CC=C=N[C@@H](C)[C@@H](F)C=S**
C/C=N/C(=C\C)S/C=C\F	-9.3 ± 0.7  ([3,3] sigmatropic shift)
C/C=C(/N=C/C)S/C=C/F	-8.1 ± 0.7  ([3,3] sigmatropic shift)
C/C=C(/F)C=S.CCC#N	-11.1 ± 0.7
C=CC(F)C=S.CCC#N	-4.6 ± 0.7
CC=C=NC(C)/C(F)=C\S	+0.9 ± 0.7  ([1,3] hydrogen shift)

---

**C=COC(C)NO**
C/C=N\O.CC=O	-4.2 ± 0.5  (loss of acetaldehyde)
C=CNO.CC=O	+10.3 ± 0.5  (loss of acetaldehyde)
C[C@@H]1ON[C@H](C)O1	-16.8 ± 0.5
C/C=N/O.C=CO	+5.0 ± 0.5
C=COC(C)=N.O	-34.9 ± 0.5  (loss of water)

---

**BCC(C)C(=N)C#C**
C=C1BCC(C)C1=N	-41.5 ± 0.6

---

**C=CC(Cl)(C#N)C(C)(C)O**
C=CC(Cl)=C=N.CC(C)=O	+33.8 ± 0.7  (loss of acetone)
C/C=C(\Cl)C#N.C=C(C)O	+18.1 ± 0.7
C=C=C(C#N)C(C)(C)O.Cl	+24.0 ± 0.7  (loss of hydrogen chloride)
C=CC(Cl)(C#N)C(=C)C.O	+17.4 ± 0.7  (loss of water)
CC1(C)OCCC1(Cl)C#N	-9.4 ± 0.7
C.C=CC(Cl)(C#N)C(C)=O	+14.8 ± 0.7  (loss of methane)

---

**CSSC(C)O**
CC=O.C[SH]=S	+37.0 ± 0.4  (loss of acetaldehyde)
CC=O.CSS	+16.7 ± 0.4  (loss of acetaldehyde)
C=CO.CSS	+26.0 ± 0.4
CSC(C)SO	+16.3 ± 0.4
C=S.CC(O)S	+33.3 ± 0.4
C=CSSC.O	+16.4 ± 0.4  (loss of water)
C.CSSC=O	+8.9 ± 0.4  (loss of methane)

---

**C/C=C(S)\C=C1/CC=C(F)C1**
CCC(=S)/C=C1\CC=C(F)C1	-4.1 ± 0.8  ([1,3] hydrogen shift)
C[C@@H]1C(S)=C[C@@]23C[C@@H]2[C@]1(F)C3	+28.6 ± 0.8

---

**CC1=CCC1(C)C(Cl)Cl**
C=C/C(C)=C(/C)C(Cl)Cl	-3.6 ± 0.6  (ring opening)
C=C/C(C)=C(\C)C(Cl)Cl	-1.1 ± 0.6  (ring opening)
CC1=CC[C@@](C)(Cl)[C@@H]1Cl	-27.2 ± 0.6
C.CC1=CC=C1C(Cl)Cl	+57.6 ± 0.6  (loss of methane)
C=C=CCC(C)C(Cl)Cl	+10.0 ± 0.6